Calculated start, saddle point and product (gas phase, electronic energies; machine-learned potential, ±0.8 kcal/mol)

C=CCC(=O)CC(=O)CC#N → N#CCC1(O)CC=CC(=O)C1

20
reactant, positions in Å
O -0.873 0.550 -2.259
C 0.067 0.493 -1.504
C 0.676 -0.858 -1.122
C 0.870 -0.996 0.370
O 1.839 -0.557 0.941
C 0.686 1.722 -0.882
C 0.028 2.016 0.448
C -1.270 1.848 0.701
C -0.252 -1.670 1.159
C -0.565 -2.998 0.641
N -0.785 -4.045 0.206
H 1.665 -0.908 -1.581
H 0.040 -1.640 -1.529
H 1.752 1.567 -0.729
H 0.544 2.558 -1.567
H 0.680 2.389 1.228
H -1.957 1.484 -0.053
H -1.676 2.095 1.671
H -1.143 -1.042 1.086
H 0.049 -1.732 2.202

20
transition state, 48 kcal/mol above the reactant
O 0.082 1.041 -3.003
C 0.185 0.842 -1.815
C -0.173 -0.532 -1.215
C 0.305 -0.577 0.221
O 1.539 -0.267 0.343
C 0.729 1.831 -0.842
C 0.017 2.018 0.362
C -0.924 1.103 0.805
C -0.267 -1.553 1.225
C 0.148 -2.918 0.880
N 0.466 -3.987 0.576
H 0.374 -1.279 -1.793
H -1.239 -0.722 -1.333
H 1.511 0.891 -0.215
H 1.327 2.633 -1.253
H 0.434 2.726 1.069
H -1.663 0.706 0.126
H -1.235 1.146 1.840
H -1.356 -1.520 1.234
H 0.109 -1.305 2.214

20
product, -16 kcal/mol relative to the reactant
O 0.795 0.758 -2.986
C 0.403 0.803 -1.839
C -0.155 -0.418 -1.136
C 0.097 -0.388 0.369
O 1.484 -0.507 0.650
C 0.417 2.063 -1.068
C 0.011 2.113 0.208
C -0.454 0.906 0.967
C -0.544 -1.581 1.077
C -0.096 -2.864 0.539
N 0.234 -3.879 0.095
H 0.279 -1.310 -1.586
H -1.233 -0.432 -1.324
H 1.955 0.215 0.226
H 0.763 2.943 -1.594
H 0.014 3.060 0.732
H -1.548 0.882 0.968
H -0.134 0.974 2.008
H -1.629 -1.527 0.984
H -0.289 -1.536 2.135

Bond lengths, start to saddle to product (Å; atoms in order): C6–H14 1.09, 1.37, 2.73; C4–C8 3.57, 2.16, 1.53; O5–H14 2.70, 1.29, 0.96